Substituent effects on [R]C(=O)C=CCO (loss of water), calculated (gas phase, no zero-point energy; products apart; closed-shell steps only; lowest routes found; from a machine-learned potential)

R = cyclobutyl: O=C(/C=C/CO)C1CCC1 → C=C=CC(=O)C1CCC1.O

R,barrier / kcal/mol,reaction energy / kcal/mol
cyanomethyl,73.2 ± 0.6,20.4 ± 0.6
vinyl,77.2 ± 0.3,21.0 ± 0.3
difluoromethyl,77.3 ± 0.6,23.0 ± 0.6
amino,77.3 ± 0.5,22.0 ± 0.5
methylthio,77.4 ± 0.6,22.5 ± 0.6
cyclobutyl,77.5 ± 0.4,21.2 ± 0.4
ethynyl,77.8 ± 0.3,22.3 ± 0.3
fluoromethyl,78.0 ± 0.6,22.1 ± 0.6
propynyl,78.3 ± 0.4,22.0 ± 0.4
trifluoromethyl,78.8 ± 0.7,22.6 ± 0.7
acetyl,79.3 ± 0.4,22.1 ± 0.4
methoxy,80.6 ± 0.3,23.5 ± 0.3
methoxymethyl,81.1 ± 0.4,22.6 ± 0.4
cyclopropyl,81.2 ± 0.4,21.0 ± 0.4